Calculated reactions, lowest barriers found (gas phase, no zero-point energy; products apart; closed-shell steps only; ±0.5 kcal/mol)

From C=CC/C(CC#N)=N/C
* C=N[C@@]1(CC#N)C[C@H]1C, ΔE 5.0 kcal/mol   barrier 56.0 kcal/mol
* C/N=C1\C=C=NCCC1, ΔE 19.1 kcal/mol   barrier 58.4 kcal/mol

From C/N=C(/CF)C[SiH3]
* C=C(CF)N(C)[SiH3], ΔE -8.3 kcal/mol   barrier 48.9 kcal/mol
* C=NC(=C)CF.[SiH4], ΔE 32.9 kcal/mol   barrier 59.5 kcal/mol
* CN/C(=C/F)C[SiH3], ΔE 5.0 kcal/mol   barrier 62.6 kcal/mol
* C/[NH+]=C(/CF)C[SiH2-], ΔE 28.9 kcal/mol   barrier 64.6 kcal/mol
* C/N=C(/C)C[SiH2]F, ΔE -54.5 kcal/mol   barrier 69.5 kcal/mol
* FCC1=NC[SiH2]C1.[H][H], ΔE 12.2 kcal/mol   barrier 76.8 kcal/mol
* C=NC(=C)C[SiH3].F, ΔE 12.2 kcal/mol   barrier 87.5 kcal/mol

From C#CC/C(C=O)=N\C
* C=NC1(C=O)CC1=C, ΔE 6.9 kcal/mol   barrier 47.5 kcal/mol

From C/N=C(/C)C#N
* C=NC(C)=C=N, ΔE 30.4 kcal/mol   barrier 57.9 kcal/mol
* C#N.C=C=NC, ΔE 36.5 kcal/mol   barrier 63.2 kcal/mol
* C=C(C#N)NC, ΔE 5.6 kcal/mol   barrier 67.8 kcal/mol
* C=[NH+][C-](C)C#N, ΔE 23.6 kcal/mol   barrier 68.2 kcal/mol
* C=NC(=C)C#N.[H][H], ΔE 37.6 kcal/mol   barrier 90.6 kcal/mol